Calculated reaction energies (electronic energies, gas phase; reactants and products apart; closed-shell steps only; ±0.7 kcal/mol)

{"reactant": "C=N/C(O)=C(/C)C(C)CC", "reactions_kcal_mol": [{"product": "CC/C(C)=C(C)\\C(O)=N/C", "reaction_energy": -9.7, "type": "[1,5] hydrogen shift"}, {"product": "CC[C@@H](C)[C@@]1(C)CN=C1O", "reaction_energy": -5.2, "type": "ring closure (ring of 4)"}, {"product": "CC[C@@H](C)[C@]1(C)C(=O)N1C", "reaction_energy": 7.7}, {"product": "C[C@@H]1CCCN=C(O)[C@H]1C", "reaction_energy": -25.9}, {"product": "C[C@@H]1[C@H](C)C(O)=NC[C@@H]1C", "reaction_energy": -30.7}, {"product": "CC[C@@H]1CCN=C(O)[C@H]1C", "reaction_energy": -29.9}]}


{"reactant": "CS[C@@](N)(O)[C@H](C)N", "reactions_kcal_mol": [{"product": "CSC(=O)C(C)N.N", "reaction_energy": 0.8, "type": "loss of ammonia"}, {"product": "CC(N)C(N)=O.CS", "reaction_energy": -2.5, "type": "loss of methanethiol"}, {"product": "CSC(=N)C(C)N.O", "reaction_energy": 8.6, "type": "loss of water"}, {"product": "C=CC(N)(O)SC.N", "reaction_energy": 20.2, "type": "loss of ammonia"}]}


{"reactant": "CC(Cl)(ON)OCBr", "reactions_kcal_mol": [{"product": "C=C(ON)OCBr.Cl", "reaction_energy": 22.0, "type": "loss of hydrogen chloride"}, {"product": "NOC(CCl)OCBr", "reaction_energy": 2.5}]}


{"reactant": "O=S(=O)(Cl)COC(F)(F)F.O=[O+][O-]", "reactions_kcal_mol": [{"product": "O=S(=O)(Cl)C(OOO)OC(F)(F)F", "reaction_energy": -41.9, "type": "addition"}]}


{"reactant": "FC1(CCl)C=C1.O=C(F)CS", "reactions_kcal_mol": [{"product": "F/C(=C\\S)O[C@@H]1C[C@@]1(F)CCl", "reaction_energy": -7.5, "type": "addition"}, {"product": "O=C(F)CS[C@@H]1C[C@]1(F)CCl", "reaction_energy": -42.0, "type": "addition"}, {"product": "O=C(CS)[C@@H]1[C@H](F)[C@@]1(F)CCl", "reaction_energy": -21.9}, {"product": "F[C@@]1(CCl)C=CO[C@]1(F)CS", "reaction_energy": -41.4}]}


{"reactant": "C=C/C(=N/P)C(C)=O", "reactions_kcal_mol": [{"product": "C=C/C(N=P)=C(\\C)O", "reaction_energy": 4.8, "type": "[1,5] hydrogen shift"}, {"product": "C=C/C([NH+]=P)=C(\\C)[O-]", "reaction_energy": 1.5, "type": "[1,2] hydrogen shift"}, {"product": "C=C[C@@]1(N=P)O[C@H]1C", "reaction_energy": 24.2}, {"product": "C/C=C(\\N=P)C(C)=O", "reaction_energy": -1.2, "type": "[1,5] hydrogen shift"}, {"product": "C=C=C(NP)C(C)=O", "reaction_energy": 9.6, "type": "[1,3] hydrogen shift"}]}


{"reactant": "O=S(=O)(Cl)COc1ccccc1.[SiH4]", "reactions_kcal_mol": [{"product": "O=[SH](Cl)(COc1ccccc1)O[SiH3]", "reaction_energy": 4.7, "type": "addition"}]}


{"reactant": "CP[C@@]12C(=O)[C@@H]1[C@H]2C", "reactions_kcal_mol": [{"product": "C/C=C/C(=C=O)PC", "reaction_energy": -24.7}, {"product": "C/P=C1\\[C@H](C)[C@H]1C=O", "reaction_energy": -7.0}, {"product": "CPC1C(=O)C=C1C", "reaction_energy": -22.4}]}


{"reactant": "C=CCCN(C)C(=O)CCl", "reactions_kcal_mol": [{"product": "C=CCC(=O)CCl.C=NC", "reaction_energy": 32.6}, {"product": "CN1CCCCO/C1=C\\Cl", "reaction_energy": 12.9}, {"product": "C/N=C(\\O)CCl.C=CC=C", "reaction_energy": 27.5, "type": "loss of butadiene"}, {"product": "CN1CC=CCOC1CCl", "reaction_energy": 18.1}, {"product": "CN1CC=CCC1(O)CCl", "reaction_energy": 1.0}, {"product": "C=C1CCN(C)C1(O)CCl", "reaction_energy": 3.3}, {"product": "C=CCCN=C.O=CCCl", "reaction_energy": 37.6}, {"product": "CC1CCN=C(CCl)OC1", "reaction_energy": -2.8}]}


{"reactant": "CN(C)C1=CCCS1(=O)=O", "reactions_kcal_mol": [{"product": "C=[N+](C)C1=S(=O)([O-])CCC1", "reaction_energy": 24.2, "type": "[1,4] hydrogen shift"}, {"product": "CN(C)C1=S(=O)(O)CC=C1", "reaction_energy": 51.3, "type": "[1,5] hydrogen shift"}, {"product": "C/C=C\\C(N(C)C)=S(=O)=O", "reaction_energy": 24.7}, {"product": "C[N+](C)=C1CCC=S1(=O)[O-]", "reaction_energy": 42.6, "type": "hydrogen shift"}]}


{"reactant": "CN(Cc1cccs1)C(=O)CCC(=O)O", "reactions_kcal_mol": [{"product": "CN(Cc1cccs1)C1=CCC(O)(O)O1", "reaction_energy": 31.9}, {"product": "CN(Cc1cccs1)/C(O)=C/CC(=O)O", "reaction_energy": 22.5, "type": "[1,3] hydrogen shift"}, {"product": "CCC(=O)N(C)Cc1cccs1.O=C=O", "reaction_energy": -3.5, "type": "loss of carbon dioxide"}]}


{"reactant": "CN(CN)C(=O)CCO", "reactions_kcal_mol": [{"product": "C/N=C(/O)CCO.C=N", "reaction_energy": 35.5}, {"product": "C=C(O)N(C)CN.C=O", "reaction_energy": 44.4, "type": "loss of formaldehyde"}, {"product": "CNCN.O=C1CCO1", "reaction_energy": 29.9}, {"product": "C=CC(=O)N(C)CN.O", "reaction_energy": 15.8, "type": "loss of water"}, {"product": "CN(CN)/C(O)=C/CO", "reaction_energy": 24.2, "type": "[1,3] hydrogen shift"}, {"product": "C=N.CNC(=O)CCO", "reaction_energy": 19.1}]}